C=C(C)c1ccccn1 with 6 partners: lowest calculated barriers found (gas phase, no zero-point energy; relative to separate molecules; ±0.04 eV)

| partner | products | barrier (eV) | reaction energy (eV) |
|---|---|---|---|
| hydrogen cyanide | C=C(CC=N)c1ccccn1 | 1.45 | -0.35 |
| borane | B[C@H]1C=CC=N[C@@H]1C(=C)C | 0.55 | 0.16 |
| isoprene | CC1=CCC(C)(c2ccccn2)CC1 | 1.05 | -1.82 |
| furan | C=C(CC1C=COC1)c1ccccn1 | 1.93 | -0.20 |
| formonitrile oxide | CC1(c2ccccn2)CC=NO1 | 0.48 | -2.07 |
| methanol | COC(C)(C)c1ccccn1 | 2.22 | -0.74 |